Calculated reactions, lowest barriers found (gas phase, no zero-point energy; products apart; closed-shell steps only)

Reactions of C/N=C\Cc1ccc(F)cc1
  C=N[C@H]1C[C@]12C=CC(F)=CC2   energy change 1.62 ± 0.03 eV, activation energy 2.49 ± 0.03 eV
  CN1[C@H]2C[C@@]23C=C[C@]1(F)C=C3   energy change 3.31 ± 0.04 eV, activation energy 3.48 ± 0.03 eV
  C=N[C@H]1C[C@@H]2C=CC(F)=C[C@H]21   energy change 2.08 ± 0.03 eV, activation energy 3.52 ± 0.03 eV
Reactions of C/N=C(\C)C(N)=O
  C/N=C(\C)C(=N)O   energy change 0.64 ± 0.02 eV, activation energy 2.14 ± 0.02 eV  ([1,3] hydrogen shift)
  C=N/C(C)=C(\N)O   energy change 0.99 ± 0.02 eV, activation energy 4.03 ± 0.02 eV  ([1,5] hydrogen shift)
  C/C=N\C.N=C=O   energy change 1.01 ± 0.02 eV, activation energy 4.31 ± 0.02 eV  (loss of isocyanic acid)
Reactions of C#CC/C(Cc1ccc(C#N)cc1)=N\C
  C/N=C1/CC2=C[C@H]3C(C#N)=C[C@@H]2C=C3C1   energy change 2.51 ± 0.05 eV, activation energy 3.76 ± 0.05 eV
Reactions of C/N=C(/COC(C)=O)c1ccco1
  C=C(O)OC/C(=N/C)c1ccco1   energy change 1.15 ± 0.04 eV, activation energy 3.24 ± 0.04 eV  ([1,3] hydrogen shift)
Reactions of C=C(C)C/C=N/C
  C=C(C)/C=C\NC   energy change 0.06 ± 0.02 eV, activation energy 2.85 ± 0.02 eV  ([1,3] hydrogen shift)
Reactions of C/N=C(/CCO)c1ccc(C#N)cc1
  C/N=C1/CCOC12C=CC(C#N)=CC2   energy change 1.19 ± 0.04 eV, activation energy 3.19 ± 0.04 eV
  C/N=C(/C)c1ccc(C#N)cc1.C=O   energy change 0.93 ± 0.04 eV, activation energy 4.07 ± 0.04 eV  (loss of formaldehyde)
Reactions of C/N=C(\C)C(F)(F)F
  C=NC(=C)C(F)(F)F.[H][H]   energy change 1.64 ± 0.02 eV, activation energy 2.93 ± 0.02 eV  (loss of hydrogen)
  CN1C(C)(F)C1(F)F   energy change 1.05 ± 0.02 eV, activation energy 3.62 ± 0.02 eV
  C=NC(C)=C(F)F.F   energy change 1.31 ± 0.02 eV, activation energy 4.10 ± 0.03 eV  (loss of hydrogen fluoride)
Reactions of C/N=C/Cc1ccc(C(F)(F)F)cc1
  CN/C=C/c1ccc(C(F)(F)F)cc1   energy change -0.03 ± 0.04 eV, activation energy 2.66 ± 0.04 eV  ([1,3] hydrogen shift)
Reactions of C/N=C(\C#N)CCF
  C=NC(=C=N)CCF   energy change 1.20 ± 0.03 eV, activation energy 2.47 ± 0.02 eV  ([1,5] hydrogen shift)
  C=C/C(C#N)=N/C.F   energy change 0.38 ± 0.02 eV, activation energy 2.61 ± 0.02 eV  (loss of hydrogen fluoride)
  C=NC1(CCF)C=N1   energy change 1.69 ± 0.02 eV, activation energy 2.62 ± 0.09 eV
  CN/C(C#N)=C\CF   energy change 0.12 ± 0.02 eV, activation energy 2.81 ± 0.02 eV  ([1,3] hydrogen shift)
  C=[NH+][C-](C#N)CCF   energy change 1.04 ± 0.03 eV, activation energy 2.93 ± 0.02 eV  ([1,2] hydrogen shift)
  C=CF.CN=C=C=N   energy change 3.07 ± 0.02 eV, activation energy 3.47 ± 0.02 eV
Reactions of C/N=C(\CS(C)(=O)=O)OC(F)(F)F
  C/N=C(\C=S(C)(=O)O)OC(F)(F)F   energy change 1.59 ± 0.04 eV, activation energy 2.59 ± 0.04 eV  ([1,3] hydrogen shift)
  C=S(=O)(O)C/C(=N\C)OC(F)(F)F   energy change 2.05 ± 0.04 eV, activation energy 2.80 ± 0.04 eV  ([1,3] hydrogen shift)
  C=NC(=C)OC(F)(F)F.C[SH](=O)=O   energy change 1.60 ± 0.04 eV, activation energy 3.09 ± 0.10 eV
Reactions of C/N=C(\[SiH3])COc1ccccc1
  CN/C([SiH3])=C/Oc1ccccc1   energy change -0.02 ± 0.04 eV, activation energy 2.68 ± 0.04 eV  ([1,3] hydrogen shift)
  C=N[C@]1([SiH3])CO[C@H]2C=CC=C[C@@H]21   energy change 1.17 ± 0.04 eV, activation energy 3.81 ± 0.04 eV
Reactions of C/N=C\Cc1ccc(C)cc1
  C=N[C@H]1C[C@@H]2C=CC(C)=C[C@H]21   energy change 2.08 ± 0.03 eV, activation energy 3.52 ± 0.03 eV